Isomers by computed energy, kcal/mol (gas phase, no zero-point energy; best shapes found; ±0.8 kcal/mol)

COC(=O)SC(=O)C1=C(C)C1 < COC(=S)OC1(C)CC1=C=O < C=C1C/C1=C(/O)SC(=O)OC
0.0, 5.8, 6.5